Calculated barriers (gas phase, no zero-point energy; ±3 kJ/mol)

Reactant: BCCC1(C)OC(C)=NS1
Product: BCC/C(C)=[S+]/N=C(/C)[O-]
Barrier: 138 kJ/mol

Reactant: BCCC1(C)OC(C)=NS1
Product: BCCC(C)=O.CC#[N+][S-]
Barrier: 179 kJ/mol

Reactant: BCCC1(C)OC(C)=NS1
Product: BC/C=C(\C)O/C(C)=N\S
Barrier: 249 kJ/mol

Reactant: BCCC1(C)OC(C)=NS1
Product: C[C@H]1N=[S+][C@]2(C[BH2-]CC2)O1
Barrier: 298 kJ/mol